Reactions found by calculation (gas phase, no zero-point energy; products apart; closed-shell steps only; machine-learned potential, ±0.7 kcal/mol)

CC1(C)CN[NH:1][CH:2](CO)[S:3]1>>CC(C)(CN/[N:1]=[CH:2]/CO)[SH:3]
broken N1–H4, C2–S3; formed S3–H4
ΔE = 10.4 kcal/mol, activation energy 41.2 kcal/mol

CC1(C)CNN[CH:1]([CH2:2][OH:3])S1>>CC1(C)CNN[CH2:1]S1.[CH2:2]=[O:3]
broken C1–C2, O3–H4; formed C1–H4
ΔE = 24.8 kcal/mol, activation energy 97.6 kcal/mol